Easiest reactions found, calculated (electronic energies, gas phase; reactants and products apart; closed-shell steps only; from a machine-learned potential)

**COC(=O)OCBr**
- C=O.COC(=O)Br: barrier 53.6 ± 0.5 kcal/mol   ΔE +24.9 ± 0.5 kcal/mol
- COCBr.O=C=O: barrier 76.4 ± 0.5 kcal/mol   ΔE -5.0 ± 0.5 kcal/mol
- Br.O=C1OCCO1: barrier 84.0 ± 0.5 kcal/mol   ΔE +2.6 ± 0.5 kcal/mol
- C.O=C=O.O=CBr: barrier 91.0 ± 0.5 kcal/mol   ΔE -7.7 ± 0.5 kcal/mol
- OC1(OCBr)CO1: barrier 91.5 ± 0.5 kcal/mol   ΔE +35.5 ± 0.5 kcal/mol
- C=O.O=COCBr: barrier 97.6 ± 0.5 kcal/mol   ΔE +28.4 ± 0.5 kcal/mol
- CO[C]O.O=CBr: barrier 98.7 ± 0.5 kcal/mol   ΔE +59.4 ± 0.5 kcal/mol
- C=O.O[C]OCBr: barrier 111.0 ± 0.5 kcal/mol   ΔE +71.1 ± 0.5 kcal/mol
**O=C(OCO)OCOC(F)(F)F**
- C=O.O=C(O)OCOC(F)(F)F: barrier 25.8 ± 0.8 kcal/mol   ΔE +16.8 ± 0.8 kcal/mol
**O=C(OCCF)OCC1CC1**
- C=CF.O=C(O)OCC1CC1: barrier 56.2 ± 0.8 kcal/mol   ΔE +13.7 ± 0.8 kcal/mol
- C=COC(=O)OCC1CC1.F: barrier 68.5 ± 0.8 kcal/mol   ΔE +11.4 ± 0.8 kcal/mol
- C=C(C)COC(=O)OCCF: barrier 71.6 ± 2.1 kcal/mol   ΔE -7.6 ± 0.8 kcal/mol
- C=C1CC1.O=C(O)OCCF: barrier 78.9 ± 0.8 kcal/mol   ΔE +26.0 ± 0.8 kcal/mol
- O=C(OCCF)C1CCOC1: barrier 111.4 ± 0.8 kcal/mol   ΔE -9.2 ± 0.8 kcal/mol
**CCC1=C(C)N1.O=C=C1C=CC1**
- CCC1(/C(O)=C2\C=CC2)N=C1C: barrier -2.2 ± 0.8 kcal/mol   ΔE -56.6 ± 0.9 kcal/mol
- CCC1=C(C)N1C1(C=O)C=CC1: barrier 29.1 ± 2.2 kcal/mol   ΔE -25.5 ± 0.8 kcal/mol
**S=C/C=C1/CCS1**
- C1=CC2(CCS2)S1: barrier 37.9 ± 0.5 kcal/mol   ΔE +13.6 ± 0.6 kcal/mol
- S=CC1CCC1=S: barrier 55.3 ± 2.1 kcal/mol   ΔE +13.3 ± 0.5 kcal/mol
- SC=C=C1CCS1: barrier 65.2 ± 0.5 kcal/mol   ΔE +23.7 ± 0.5 kcal/mol
- S/C=C/C1=CCS1: barrier 71.9 ± 0.5 kcal/mol   ΔE +9.1 ± 0.6 kcal/mol
**CCCOC(=O)OCCC#N**
- C=CC#N.CCCOC(=O)O: barrier 46.6 ± 0.8 kcal/mol   ΔE +14.8 ± 0.8 kcal/mol
- C=CC.N#CCCOC(=O)O: barrier 52.5 ± 0.8 kcal/mol   ΔE +16.0 ± 0.8 kcal/mol
- CCCOC1(O)N=C=CCO1: barrier 77.6 ± 0.8 kcal/mol   ΔE +69.3 ± 0.8 kcal/mol
- CCCOC(=O)OCC=C=N: barrier 92.4 ± 0.8 kcal/mol   ΔE +25.7 ± 0.8 kcal/mol
**COC(=O)OCS(C)=O**
- COC(=O)O[CH-][S+](C)O: barrier 49.5 ± 0.6 kcal/mol   ΔE +28.7 ± 0.6 kcal/mol
- [CH2-][S+](O)COC(=O)OC: barrier 50.7 ± 0.6 kcal/mol   ΔE +26.7 ± 0.6 kcal/mol
- [CH2-][S+]1COC(O)(OC)O1: barrier 53.0 ± 0.6 kcal/mol   ΔE +32.3 ± 0.6 kcal/mol
- COC1(O)O[CH-][S+](C)O1: barrier 58.7 ± 0.6 kcal/mol   ΔE +56.0 ± 0.7 kcal/mol
- CCS(=O)OC(=O)OC: barrier 72.6 ± 0.6 kcal/mol   ΔE -9.4 ± 0.6 kcal/mol
- COC(=O)CS(=O)CO: barrier 90.6 ± 0.6 kcal/mol   ΔE +0.7 ± 0.6 kcal/mol
**C[C@@H]1O[C@H]2O[C@@H]2C=C1O**
- C[C@@H]1O[C@H](C=O)C=C1O: barrier 4.8 ± 0.4 kcal/mol   ΔE -73.3 ± 0.4 kcal/mol
- CC1OCC(=O)C=C1O: barrier 11.1 ± 0.4 kcal/mol   ΔE -85.5 ± 0.4 kcal/mol
**C[C@@H]1NCC=C(O)[C@H]1Cl**
- CC1C=C(O)C=CN1.Cl: barrier 53.2 ± 0.6 kcal/mol   ΔE +11.7 ± 0.6 kcal/mol
- CC1=CC(O)=CCN1.Cl: barrier 54.5 ± 0.6 kcal/mol   ΔE +10.7 ± 0.6 kcal/mol
- C[C@@H]1NCCC(=O)[C@H]1Cl: barrier 64.0 ± 0.6 kcal/mol   ΔE -7.7 ± 0.6 kcal/mol
- C/C=N\CC/C(O)=C/Cl: barrier 73.7 ± 0.7 kcal/mol   ΔE +17.0 ± 0.6 kcal/mol
- CC(CCl)NCC=C=O: barrier 97.8 ± 0.6 kcal/mol   ΔE +16.6 ± 0.6 kcal/mol
- C=C[C@@](C)(O)[C@@H](Cl)C=N: barrier 102.6 ± 0.6 kcal/mol   ΔE +15.2 ± 0.7 kcal/mol
**COCCOC(=O)OCCF**
- C=COC.O=C(O)OCCF: barrier 54.8 ± 0.8 kcal/mol   ΔE +9.8 ± 0.8 kcal/mol
- C=CF.COCCOC(=O)O: barrier 55.5 ± 0.8 kcal/mol   ΔE +13.8 ± 0.8 kcal/mol
- COC(C)OC(=O)OCCF: barrier 71.3 ± 0.8 kcal/mol   ΔE -9.8 ± 0.8 kcal/mol
- COCCO[C]O.O=CCF: barrier 107.6 ± 0.8 kcal/mol   ΔE +67.4 ± 0.8 kcal/mol
**C=C(N)S/C(C)=N/CC**
- C=C=N.CCNC(C)=S: barrier 29.3 ± 0.6 kcal/mol   ΔE +15.7 ± 0.6 kcal/mol
- CC/N=C(\C)CC(N)=S: barrier 52.7 ± 0.6 kcal/mol   ΔE -16.6 ± 0.6 kcal/mol
- C=C=NCC.CC(N)=S: barrier 52.9 ± 0.6 kcal/mol   ΔE +17.8 ± 0.6 kcal/mol
- C#CN.CCNC(C)=S: barrier 55.3 ± 0.6 kcal/mol   ΔE +29.8 ± 0.6 kcal/mol
**C=C(CCN)SCC**
- C=C.CC(=S)CCN: barrier 48.0 ± 0.6 kcal/mol   ΔE +21.5 ± 0.6 kcal/mol
- C=C(C)SCC.C=N: barrier 50.0 ± 0.6 kcal/mol   ΔE +20.7 ± 0.6 kcal/mol
- CC1(CCN)CCS1: barrier 97.3 ± 0.6 kcal/mol   ΔE -3.4 ± 0.6 kcal/mol